Calculated reactions, lowest barriers found (electronic energies, gas phase; products apart; closed-shell steps only)

reactant: C/C=C(\NBN)OC(C)SN
product: CC(OBN)SN.CC=C=N
barrier: 2.28 ± 0.03 eV
reaction energy: 0.87 ± 0.03 eV

---

reactant: CC1=C=CN=CP1S
product: CC#C/C=N\C=P\S
barrier: 0.47 ± 0.03 eV
reaction energy: -0.15 ± 0.02 eV

reactant: CC1=C=CN=CP1S
product: CC#CC/N=C\P=S
barrier: 0.80 ± 0.02 eV
reaction energy: -0.10 ± 0.02 eV

reactant: CC1=C=CN=CP1S
product: C#C/C(C)=P\S.C#N
barrier: 1.40 ± 0.02 eV
reaction energy: 0.10 ± 0.02 eV

reactant: CC1=C=CN=CP1S
product: CC1=C2C=NC2P1S
barrier: 1.83 ± 0.02 eV
reaction energy: 0.55 ± 0.03 eV

---

reactant: C/N=C(/Cc1ccncc1)C(N)=O
product: C/N=C(/Cc1ccncc1)C(=N)O
barrier: 2.08 ± 0.04 eV
reaction energy: 0.56 ± 0.04 eV

reactant: C/N=C(/Cc1ccncc1)C(N)=O
product: CN1/C(=C(/N)O)Cc2ccncc21
barrier: 3.54 ± 0.04 eV
reaction energy: 0.53 ± 0.04 eV

---

reactant: C/N=C(/CCC(C)=O)S(C)(=O)=O
product: C=C1CCC(NC)(S(C)(=O)=O)O1
barrier: 1.76 ± 0.04 eV
reaction energy: -0.03 ± 0.04 eV

reactant: C/N=C(/CCC(C)=O)S(C)(=O)=O
product: C=S(=O)(O)/C(CCC(C)=O)=N\C
barrier: 2.79 ± 0.04 eV
reaction energy: 1.84 ± 0.04 eV

reactant: C/N=C(/CCC(C)=O)S(C)(=O)=O
product: C=N[C@@]1(S(C)(=O)=O)CC[C@H](C)O1
barrier: 2.84 ± 0.04 eV
reaction energy: -0.07 ± 0.04 eV

reactant: C/N=C(/CCC(C)=O)S(C)(=O)=O
product: C=C(O)CC/C(=N/C)S(C)(=O)=O
barrier: 3.10 ± 0.04 eV
reaction energy: 0.56 ± 0.04 eV

reactant: C/N=C(/CCC(C)=O)S(C)(=O)=O
product: C.C=NC(CCC(C)=O)=S(=O)=O
barrier: 3.49 ± 0.04 eV
reaction energy: 1.55 ± 0.04 eV

---

reactant: C/N=C/CCCl
product: C=C/C=N/C.Cl
barrier: 2.58 ± 0.02 eV
reaction energy: 0.66 ± 0.02 eV

reactant: C/N=C/CCCl
product: CN/C=C/CCl
barrier: 2.78 ± 0.02 eV
reaction energy: 0.09 ± 0.02 eV

reactant: C/N=C/CCCl
product: CN/C=C\CCl
barrier: 2.81 ± 0.02 eV
reaction energy: 0.13 ± 0.02 eV

reactant: C/N=C/CCCl
product: C=C.Cl.[C-]#[N+]C
barrier: 3.08 ± 0.02 eV
reaction energy: 1.79 ± 0.02 eV

---

reactant: C=C=C=CC(C)(C)C1CO1
product: C=C=C=CC(C)(C)C(C)=O
barrier: 2.68 ± 0.09 eV
reaction energy: -1.20 ± 0.02 eV

reactant: C=C=C=CC(C)(C)C1CO1
product: C=C=C=CC(C)(C)CC=O
barrier: 2.71 ± 0.09 eV
reaction energy: -0.90 ± 0.02 eV